Isomers, calculated energies in kcal/mol (gas phase, no zero-point energy; best shapes found)

| isomer | energy |
|---|---|
| C/C=C/C=C(\C)C=S | 0.0 |
| C=C(C=S)/C=C/CC | 8.1 ± 0.6 |
| C/C(C=S)=C\C1CC1 | 11.2 ± 0.6 |
| CCC=C=C(C)C=S | 16.4 ± 0.6 |
| C/C(=C/S)[C@@H]1[C@H]2C[C@H]21 | 37.0 ± 0.6 |

---

| isomer | energy |
|---|---|
| O=COCc1ccc(F)cc1 | 0.0 |
| O=Cc1cc(F)ccc1CO | 8.4 ± 0.8 |
| C=C1C=CC(F)=CC1OC=O | 29.7 ± 0.8 |

---

| isomer | energy |
|---|---|
| C=COC(=C=S)C(C)=O | 0.0 |
| C/C(CC=O)=C(/[O-])C#[S+] | 13.9 ± 2.1 |
| C[C@]12C[C@H](OC1=C=S)O2 | 13.9 ± 0.6 |

---

| isomer | energy |
|---|---|
| C[C@H]1O[C@](C)(N)CC1=O | 0.0 |
| CN[C@H]1CC(=O)[C@@H](C)O1 | 10.6 ± 0.6 |
| C[C@H]1CC(=O)[C@@H](C)ON1 | 39.6 ± 0.6 |
| CC1=C(O)CC(C)NO1 | 49.2 ± 0.6 |
| C=CC(=O)CC(C)NO | 50.8 ± 0.6 |
| C=C(O)C(C)O/N=C/C | 53.4 ± 0.6 |
| C/C=C(\O)CC(C)N=O | 62.7 ± 0.6 |
| C[C@H]1C[C@]2(O)[C@@H](C)ON12 | 69.2 ± 0.6 |